Computed reactions, easiest found (gas phase, no zero-point energy; reactants and products apart; machine-learned potential)

reaction, reaction energy, barrier (kJ/mol)
CC=C=C=C(CC)C(C)O >> C/C=C/C#CCC.CC=O  +24 ± 2  170 ± 2
CC=C=C=C(CC)C(C)O >> C/C=C/C#CCC.C=CO  +63 ± 2  232 ± 2
CC=C=C=C(CC)C(C)O >> C/C=C(\C#CC(C)O)CC  -35 ± 2  320 ± 2
CCC1=C=C(C)C(CO)CC1 >> C=O.CCC1=CC(C)=CCC1  -80 ± 2  156 ± 2
CCC1=C=C(C)C(CO)CC1 >> CC#CC(CC)CC/C=C/O  -20 ± 2  194 ± 2
CCC1=C=C(C)C(CO)CC1 >> C=C.CCC#C/C(C)=C\CO  +83 ± 2  214 ± 2
CCC1=C=C(C)C(CO)CC1 >> C=O.CCC1=C=C(C)CCC1  +91 ± 2  383 ± 2
CCC1=C=C(C)C(CO)CC1 >> C.CCC1=CCC(CO)C#C1  +161 ± 2  404 ± 9
CCC1=C=C(C)C(CO)CC1 >> C=C(CO)C(C)=C=C(C)CC  -35 ± 2  447 ± 2
CC1(C)OC1S.S=CC1=NS1 >> CC1(C)OC1[SH+]/N=C(/[S-])C=S  -47 ± 3  30 ± 3
CC1(C)OC1S.S=CC1=NS1 >> CC1(C)OC1SS/C=C1\NS1  -106 ± 3  49 ± 3
CC1(C)OC1S.S=CC1=NS1 >> CC1(C)OC1(S)N1S/C1=C/S  -85 ± 3  146 ± 9
CC1(C)OC1S.S=CC1=NS1 >> CC1(C)OC1(S)S/C=C1\NS1  -87 ± 3  161 ± 3
ClC1=C=COCS1 >> C#CC(=S)Cl.C=O  +18 ± 2  96 ± 2
ClC1=C=COCS1 >> C=S.O=CC#CCl  +53 ± 2  108 ± 2
ClC1=C=COCS1 >> C=C=C(Cl)SC=O  -109 ± 2  204 ± 2
ClC1=C=COCS1 >> ClC1C#CSCO1  +52 ± 2  237 ± 2